Calculated relative energies of isomers, kJ/mol (gas phase, electronic energies; best shapes found; ±2 kJ/mol)

isomer,energy
O=c1cccc[nH]1,0
N=C/C=C/C=C=O,191
N=CC1=CC(=O)C1,204
N=C[C@H]1[C@H]2C(=O)[C@@H]12,310
N=C[C@@H]1C2=C(O)[C@@H]21,464
N[C@@H]1[C@H]2[C@@H]3C(=O)[C@]213,482